Addition, calculated (gas phase, no zero-point energy; relative to separate molecules; closed-shell steps only; ±3 kJ/mol)

barrier in kJ/mol
C#[N+][O-].O=C(O)CBr | O=C(CBr)O/C=N\O | 42
C=P.CC#CCBr | CPC(C)=C=CBr | 60
C/C=C\N=C\C.C=C(F)NN | C/C=C\NC(C)C/C(F)=N/N | 73
NOCC1N=N1.PC1C=N1 | NOC[C@@H]1NN1[C@@H]1N=C1P | 100
BrCCc1ccccc1.C#N | N#C[C@H]1C=C[C@H](CCBr)C=C1 | 237
C=CN(C)C.CCBr | CC(Br)C[CH-][NH+](C)C | 302